[1,3] hydrogen shift, calculated barrier and reaction energy (gas phase, electronic energies; closed-shell steps only)

barrier, reaction energy in kcal/mol
- COC(=O)CC(=O)NCC(C)C → COC(=O)C/C(O)=N\CC(C)C: 50.5 ± 0.9, 16.6 ± 0.8
- CNC(=O)CS(C)=O → CN/C(O)=C\S(C)=O: 58.2 ± 0.6, 25.4 ± 0.6
- C/C=C/C(C)/N=C/NC → C/C=C/C(C)N/C=N/C: 47.4 ± 0.6, 0.6 ± 0.6
- CCO/C(=C/O)CBr → CCOC(C=O)CBr: 66.7 ± 0.6, -5.2 ± 0.6
- CC(=O)NCCF → C=C(O)NCCF: 67.9 ± 0.5, 25.1 ± 0.5
- C=CCC(=O)NC → C=C/C=C(/O)NC: 61.6 ± 0.5, 21.3 ± 0.5
- CC(=O)NCC(F)F → C/C(O)=N\CC(F)F: 47.0 ± 0.6, 12.9 ± 0.6
- CC(=O)NCC(F)F → C=C(O)NCC(F)F: 67.7 ± 0.6, 26.3 ± 0.6
- CC#CCNC(=O)CO → CC#CC/N=C(/O)CO: 49.7 ± 0.6, 16.4 ± 0.6
- CC(C)c1cc(=O)[nH]c(=O)[nH]1 → CC(C)c1cc(=O)nc(O)[nH]1: 49.7 ± 0.8, 18.1 ± 0.8
- CNC(=O)CCC(C)=O → CN/C(O)=C\CC(C)=O: 63.8 ± 0.6, 25.4 ± 0.6
- CC#CCC(=O)NC → CC#C/C=C(/O)NC: 61.7 ± 0.6, 20.4 ± 0.6
- CC(=O)NCCl → C/C(O)=N\CCl: 45.1 ± 0.4, 13.0 ± 0.4
- CC(=O)CCNC(C)=O → C=C(O)CCNC(C)=O: 71.6 ± 0.6, 14.3 ± 0.6
- CNC(=O)CS → C/N=C(/O)CS: 47.5 ± 0.4, 15.3 ± 0.4